Computed activation energies (electronic energies, gas phase; relative to separate molecules; closed-shell steps only; machine-learned potential)

Start: C=C(OC)SC.F[C@H]1[C@@H](F)[C@@H]1Cl

| product | barrier (kcal/mol) |
|---|---|
| CO[C@](C)(SC)[C@]1(F)[C@@H](F)[C@@H]1Cl | 57.5 ± 0.8 |

Start: CC1C=C(S)C1

| product | barrier (kcal/mol) |
|---|---|
| C=C(S)/C=C/C | 32.7 ± 0.4 |
| CC1CC(=S)C1 | 50.8 ± 0.4 |
| CC(C)C=C=S | 66.9 ± 0.4 |

Start: C[C@H](O)[C@@]1(CN)NB1CF

| product | barrier (kcal/mol) |
|---|---|
| C[C@@H]1OB(CF)N[C@@H]1CN | 47.2 ± 0.7 |

Start: C=C[C@H](C)C1=NC[C@@]1(C)Cl

| product | barrier (kcal/mol) |
|---|---|
| C=CC(C)/C(N=C)=C(/C)Cl | 38.4 ± 0.7 |

Start: C=C[C@](CC)(NO)S[C@H](C)N

| product | barrier (kcal/mol) |
|---|---|
| C=C/C(CC)=[NH+]/[O-].CC(N)S | 21.9 ± 0.8 |
| C=CN[C@@](O)(CC)S[C@H](C)N | 86.4 ± 0.8 |
| C=C[C@](CC)([NH2+][O-])S[C@H](C)N | 98.0 ± 0.8 |

Start: CCOPC

| product | barrier (kcal/mol) |
|---|---|
| C=C.CPO | 69.3 ± 0.3 |
| CC=O.CP | 79.5 ± 0.4 |

Start: BrC/N=C1/CCCNC1

| product | barrier (kcal/mol) |
|---|---|
| Br/C=N/[C-]1CCC[NH2+]C1 | 57.6 ± 0.6 |
| C=NCCC/C=N\CBr | 79.4 ± 2.1 |
| C=NC/C(CC)=N\CBr | 110.9 ± 0.7 |

Start: CC(S)C(C)(C)CON

| product | barrier (kcal/mol) |
|---|---|
| CC(C)CON.CC=S | 78.2 ± 0.6 |

Start: COC1(O)CON1N=O

| product | barrier (kcal/mol) |
|---|---|
| COC(=O)CO/N=N/O | 9.6 ± 0.6 |
| COC1(O)CO1.N#[N+][O-] | 19.7 ± 0.7 |
| COC(O)(C[O-])N=[N+]=O | 31.6 ± 2.1 |
| CO.O=NN1OCC1=O | 44.9 ± 0.6 |

Start: CNC(CO)N(C)O

| product | barrier (kcal/mol) |
|---|---|
| C=NC(CO)NC.O | 61.5 ± 0.6 |
| CNC/C=[N+](/C)[O-].O | 68.7 ± 0.6 |
| C/N=C(\CO)NC.O | 70.2 ± 0.6 |
| CNC(O)N(C)CO | 74.4 ± 0.6 |
| C=C(NC)N(C)O.O | 76.2 ± 0.6 |

Start: C[C@H](Cl)C[C@@H](F)/N=C/CN

| product | barrier (kcal/mol) |
|---|---|
| CC(Cl)/C=C/N=C/CN.F | 52.1 ± 0.7 |
| C[C@H](Cl)C[C@@H](F)/N=[C-]/C[NH3+] | 68.8 ± 0.7 |

Start: OCC(CNO)ONO

| product | barrier (kcal/mol) |
|---|---|
| N=O.OCC(O)CNO | 48.0 ± 0.6 |
| [O-][NH2+]CC(CO)ONO | 50.2 ± 0.6 |
| N=CC(CO)ONO.O | 61.6 ± 0.6 |
| N[C@H]1ONO[C@@H]1CO.O | 66.0 ± 0.6 |
| C=C(CNO)ONO.O | 75.5 ± 0.6 |
| OCNC(CO)ONO | 92.0 ± 0.7 |